Computed reactions, easiest found (gas phase, electronic energies; reactants and products apart; from a machine-learned potential)

# CSCC(=O)OC(C)=O.N

| product | barrier (kJ/mol) | reaction energy (kJ/mol) | kind |
|---|---|---|---|
| CC(=O)O.CSCC(N)=O | 67 ± 3 | -56 ± 3 |  |
| CSCC(N)(O)OC(C)=O | 149 ± 3 | -37 ± 3 | addition |
| CSCC(=O)OC(C)(N)O | 149 ± 3 | -31 ± 3 | addition |

* * *

# C=C(C)CC(=O)OC(C)=O.N

| product | barrier (kJ/mol) | reaction energy (kJ/mol) | kind |
|---|---|---|---|
| C=C(C)CC(N)=O.CC(=O)O | 50 ± 3 | -56 ± 3 |  |
| C=C(C)CC(=O)OC(C)(N)O | 141 ± 3 | -38 ± 3 | addition |

* * *

# COC(=O)CC(=O)OC(C)=O.N

| product | barrier (kJ/mol) | reaction energy (kJ/mol) | kind |
|---|---|---|---|
| COC(=O)CC(=O)OC(C)(N)O | 129 ± 4 | -46 ± 4 | addition |

* * *

# CC(=O)OC(=O)Cc1ccncc1.N

| product | barrier (kJ/mol) | reaction energy (kJ/mol) | kind |
|---|---|---|---|
| CC(=O)OC(N)(O)Cc1ccncc1 | 129 ± 4 | -49 ± 4 | addition |
| CC(N)(O)OC(=O)Cc1ccncc1 | 132 ± 4 | -39 ± 4 | addition |
| CC(=O)OC(=O)CC1=CC=NC(N)C1 | 261 ± 4 | 52 ± 4 | addition |

* * *

# CC(=O)OC(=O)C[N+](=O)[O-].N

| product | barrier (kJ/mol) | reaction energy (kJ/mol) | kind |
|---|---|---|---|
| CC(=O)OC(N)(O)C[N+](=O)[O-] | 116 ± 3 | -53 ± 3 | addition |
| CC(N)(O)OC(=O)C[N+](=O)[O-] | 130 ± 3 | -41 ± 3 | addition |
| CC(=O)OC(=O)CN(O)ON | 234 ± 9 | 144 ± 3 | addition |
| CC(=O)OC(=O)CN.O=NO | 262 ± 3 | -11 ± 3 |  |

* * *

# CC(=O)OC(=O)CC(F)F.N

| product | barrier (kJ/mol) | reaction energy (kJ/mol) | kind |
|---|---|---|---|
| CC(N)(O)OC(=O)CC(F)F | 134 ± 3 | -41 ± 3 | addition |
| CC(=O)OC(N)(O)CC(F)F | 143 ± 3 | -41 ± 3 | addition |

* * *

# CC(=O)OC(C)=O.N

| product | barrier (kJ/mol) | reaction energy (kJ/mol) | kind |
|---|---|---|---|
| CC(=O)O.CC(N)=O | 50 ± 2 | -49 ± 2 |  |
| C[C@@]1(N)O[C@](C)(O)O1 | 135 ± 2 | 48 ± 2 |  |
| CC(=O)OC(C)(N)O | 135 ± 2 | -40 ± 2 | addition |

* * *

# CC(=O)OC(=O)CCO.Nc1ccccc1

| product | barrier (kJ/mol) | reaction energy (kJ/mol) | kind |
|---|---|---|---|
| CC(=O)O[C@](O)(CCO)[C@H]1C=CC=CC1=N | 155 ± 5 | 85 ± 5 | addition |
| NC1=CCC=CC1CC(=O)OC(=O)CCO | 296 ± 5 | 48 ± 5 | addition |